Calculated reactions, lowest barriers found (gas phase, electronic energies; products apart; ±0.7 kcal/mol)

Start: CNSC(CF)C(=S)OC
* CN.COC(=S)C(=S)CF, barrier 40.4 kcal/mol; ΔE +16.0 kcal/mol  (loss of methylamine)
* C=C(SNC)C(=S)OC.F, barrier 61.5 kcal/mol; ΔE +8.8 kcal/mol  (loss of hydrogen fluoride)
* CNSC(=C=S)CF.CO, barrier 73.6 kcal/mol; ΔE +32.6 kcal/mol  (loss of methanol)